Computed reactions, easiest found (gas phase, no zero-point energy; relative to the pair in contact; products in contact; from a machine-learned potential, ±0.03 eV)

reactant: C=CC/C=C/CCl.[Cl-]
product: C=CCC(Cl)C=C.[Cl-]
reaction energy: -0.08 eV
barrier: 0.93 eV

reactant: C=CC/C=C/CCl.[Cl-]
product: C=CC=C.C=CCl.[Cl-]
reaction energy: 0.74 eV
barrier: 3.11 eV

reactant: FC(F)(F)O/C=C/CCl.[Cl-]
product: C=CC(Cl)OC(F)(F)F.[Cl-]
reaction energy: 0.14 eV
barrier: 1.07 eV

reactant: FC(F)(F)O/C=C/CCl.[Cl-]
product: Cl/C=C\CCl.[O-]C(F)(F)F
reaction energy: 0.08 eV
barrier: 1.77 eV

reactant: FC(F)(F)O/C=C/CCl.[Cl-]
product: FC(F)(Cl)O/C=C/CCl.[F-]
reaction energy: 1.59 eV
barrier: 2.96 eV